Isomers, calculated energies in kcal/mol (gas phase, electronic energies; best shapes found; ±0.6 kcal/mol)

isomer,energy
C=CC(OC#N)C(=O)O,0.0
N=C1OC2=CCOC2O1,7.7
N#CO/C=C/COC=O,9.5
C=CC(O)(C=O)OC#N,14.9
N#COC1=CCOC1O,16.4
N#CO/C(C=O)=C/CO,24.5